Calculated reactions and barriers (electronic energies, gas phase; relative to separate molecules; products apart, ions in contact; closed-shell steps only; machine-learned potential, ±0.5 kcal/mol)

N[S:3][CH:2](F)CCN=[NH:1]>>F[CH:2]1CCN=[NH+:1]1.N[S-:3]
broken C2–S3; formed N1–C2
activation energy 65.6 kcal/mol, reaction energy +23.5 kcal/mol

NSC(F)C[CH2:2]N=[NH:1]>>NSC(F)C/[CH:2]=N/[NH2:1]
broken C2–H3; formed N1–H3
activation energy 65.7 kcal/mol, reaction energy -4.7 kcal/mol

N[S:4][CH:3](F)CC[N:2]=[NH:1]>>N[S:4][N:2]1CC[CH:3](F)[NH:1]1
broken C3–S4; formed N1–C3, N2–S4
activation energy 68.3 kcal/mol, reaction energy -4.8 kcal/mol

* * *

C[C@H]1CS[C@@:1]1([OH:2])[Cl:3]>>CC1CS[C:1]1=[O:2].[ClH:3]
broken C1–Cl3, O2–H4; formed Cl3–H4
activation energy 22.7 kcal/mol, reaction energy -4.2 kcal/mol

C[C@H]1C[S:1][C@:2]1(Cl)[OH:3]>>CC(C[SH:1])[C:2](Cl)=[O:3]
broken S1–C2, O3–H4; formed S1–H4
activation energy 38.2 kcal/mol, reaction energy -14.2 kcal/mol

C[C@H:1]1CS[C@:2]1(Cl)[OH:3]>>C[C:1]1=[C:2](Cl)SC1.[OH2:3]
broken C1–H4, C2–O3; formed O3–H4
activation energy 75.5 kcal/mol, reaction energy +16.7 kcal/mol

C[C@H:1]1CS[C@:2]1(Cl)[OH:3]>>C[CH2:1]CS[C:2](Cl)=[O:3]
broken C1–C2, O3–H4; formed C1–H4
activation energy 80.7 kcal/mol, reaction energy -16.4 kcal/mol

* * *

CC/[P:1](=[NH+:2]\[O-])=[O+:4]\[O-:3].PC(Cl)CO[CH3:5]>>CC[P:1]=[O:4].O=[NH:2].PC(Cl)CO[CH2:5][OH:3]
broken P1–N2, O3–O4, C5–H6; formed O3–C5, O3–H6
activation energy 39.5 kcal/mol, reaction energy -57.2 kcal/mol